Loss of acetylene: 4 computed examples (gas phase, no zero-point energy; products apart; closed-shell steps only; ±0.7 kcal/mol)

reaction energy, barrier in kcal/mol
C=COC#CC(=S)CC → C#C.CCC(=S)C=C=O: -3.9, 41.1
C#CC1(C(=O)Cl)NCC=C1C → C#C.Cc1cc[nH]c1C(=O)Cl: -10.3, 57.6
C#CC1(O)SCC12CC2 → C#C.O=C1SCC12CC2: -0.3, 67.0
C=CC(CO)(OCC)C(C)=O → C#C.CCO/C(CO)=C(\C)O: +49.9, 75.0